Calculated reactions, lowest barriers found (gas phase, no zero-point energy; reactants and products apart; closed-shell steps only; from a machine-learned potential)

{
 "reactant": "CC#CC(=N)Cl.COO",
 "reactions_kj_mol": [
  {
   "product": "CC#CC(=N)OOC.Cl",
   "barrier": 115,
   "reaction_energy": -29,
   "error": 3
  }
 ]
}

---

{
 "reactant": "C#CCS/C([SiH3])=N/C",
 "reactions_kj_mol": [
  {
   "product": "C=C=CN(C)C([SiH3])=S",
   "barrier": 130,
   "reaction_energy": -42,
   "error": 2,
   "type": "[3,3] sigmatropic shift"
  }
 ]
}

---

{
 "reactant": "C=C1OC(OC)O1",
 "reactions_kj_mol": [
  {
   "product": "C=C=O.COC=O",
   "barrier": 113,
   "reaction_energy": -58,
   "error": 1,
   "type": "retro-[2+2] cycloaddition"
  },
  {
   "product": "COC[C@]12O[C@@H]1O2",
   "barrier": 355,
   "reaction_energy": 209,
   "error": 1
  }
 ]
}

---

{
 "reactant": "NN(S)C1CC1=O",
 "reactions_kj_mol": [
  {
   "product": "[NH3+]N([S-])C1CC1=O",
   "barrier": 131,
   "reaction_energy": 90,
   "error": 2,
   "type": "[1,3] hydrogen shift"
  },
  {
   "product": "NN(S)[C]CC=O",
   "barrier": 241,
   "reaction_energy": 39,
   "error": 2
  },
  {
   "product": "N.O=C1C/C1=N/S",
   "barrier": 257,
   "reaction_energy": -14,
   "error": 2,
   "type": "loss of ammonia"
  }
 ]
}

---

{
 "reactant": "CN1OCCC[SiH2]1",
 "reactions_kj_mol": [
  {
   "product": "CN[SiH]1CCCO1",
   "barrier": 173,
   "reaction_energy": -311,
   "error": 2
  },
  {
   "product": "C=N[SiH2]CCCO",
   "barrier": 221,
   "reaction_energy": -106,
   "error": 2
  },
  {
   "product": "CN[SiH2]CCC=O",
   "barrier": 247,
   "reaction_energy": -151,
   "error": 9
  },
  {
   "product": "C=CC[SiH2]N(C)O",
   "barrier": 320,
   "reaction_energy": 47,
   "error": 2
  },
  {
   "product": "CN1[OH+]CCC[SiH-]1",
   "barrier": 321,
   "reaction_energy": 318,
   "error": 2,
   "type": "hydrogen shift"
  }
 ]
}

---

{
 "reactant": "CC1=NOCC(O)C1",
 "reactions_kj_mol": [
  {
   "product": "CC(=N)CC(O)C=O",
   "barrier": 226,
   "reaction_energy": -113,
   "error": 9
  },
  {
   "product": "CC1=NOCC=C1.O",
   "barrier": 284,
   "reaction_energy": 57,
   "error": 2,
   "type": "loss of water"
  },
  {
   "product": "C=C(C)N=O.C=CO",
   "barrier": 286,
   "reaction_energy": 192,
   "error": 2,
   "type": "retro-[4+2] cycloaddition"
  },
  {
   "product": "C=C1CC(O)CON1",
   "barrier": 291,
   "reaction_energy": 52,
   "error": 2,
   "type": "[1,3] hydrogen shift"
  },
  {
   "product": "CC1=NOC=CC1.O",
   "barrier": 321,
   "reaction_energy": 45,
   "error": 2,
   "type": "loss of water"
  },
  {
   "product": "C=C(O)CC(C)N=O",
   "barrier": 381,
   "reaction_energy": 98,
   "error": 3
  },
  {
   "product": "CO/N=C(/C)CC=O",
   "barrier": 392,
   "reaction_energy": 40,
   "error": 2
  },
  {
   "product": "CC(C)=NOCC=O",
   "barrier": 399,
   "reaction_energy": 40,
   "error": 2
  }
 ]
}